COCCF with 6 partners: lowest computed barriers found (gas phase, no zero-point energy; reactants and products apart; closed-shell steps only)

| partner | products | barrier (kcal/mol) | reaction energy (kcal/mol) |
|---|---|---|---|
| hydrogen fluoride | COC(C)F.F | 49.3 ± 0.5 | -13.4 ± 0.4 |
| hydroxyborane | OBCOCCF.[H][H] | 46.6 ± 0.5 | 0.1 ± 0.5 |
| methanethiol | CSC.OCCF | 66.4 ± 0.5 | -10.7 ± 0.5 |
| hydrogen sulfide | COCCS.F | 65.1 ± 0.4 | -9.9 ± 0.4 |
| isoprene | COC(CF)CC=C(C)C | 51.8 ± 2.1 | -23.8 ± 0.7 |
| nitrone | COCC(F)CN(C)O | 46.6 ± 0.6 | -23.2 ± 0.6 |